Computed activation energies (gas phase, electronic energies; relative to separate molecules; closed-shell steps only)

product, barrier (kcal/mol)

**C=C(Cl)/C=C(\O)CC**
CCC(=O)/C=C(\C)Cl	22.4 ± 0.6
C=C(Cl)CC(=O)CC	62.5 ± 0.6
C=C(Cl)C=C=CC.O	88.0 ± 0.6
C/C(Cl)=C/C1(O)CC1	94.2 ± 0.6

---

**CCC(N)CN=O**
C=NO.CCC=N	32.4 ± 0.5
C/C=C/N.C=NO	40.7 ± 0.5
CCC(N)/C=N\O	43.9 ± 0.5
CCC(C)(N)N=O	84.2 ± 2.1

---

**CC[BH-](COC)[O+]1CCN=C1N**
CC/N=C(/N)OB(CC)COC	58.5 ± 0.9

---

**C#CNC(C)(F)C(C)(C)C**
C#C/N=C(\C)C(C)(C)C.F	44.3 ± 0.7
C#CNC(=C)C(C)(C)C.F	45.4 ± 0.7
C#C/N=C(/C)C(C)(C)C.F	47.6 ± 0.7
C=C(F)C(C)(C)C.C=C=N	53.4 ± 0.7
CC1(C)CC[C]NC1(C)F	64.1 ± 0.7
C=C=NC(C)(F)C(C)(C)C	74.9 ± 0.7
C=C1CC(C)(C)C(C)(F)N1	82.1 ± 0.7
C#C/N=C(\C)F.CC(C)C	96.4 ± 0.7
C#C/N=C(/C)F.CC(C)C	97.1 ± 0.7
C.C#C/N=C(\F)C(C)(C)C	97.9 ± 0.7

---

**CCNC(C)(N)SN**
CCNC(C)=N.[NH3+][S-]	53.0 ± 0.6
CC(=N)SN.CCN	53.6 ± 0.6
CC/N=C(\C)N.[NH3+][S-]	54.5 ± 0.6

---

**C#CC1=NC(C)(N=O)C1**
C#CC(=C)/N=C(/C)N=O	25.3 ± 0.6
C#CC(=C)/N=C(\C)N=O	37.2 ± 2.1

---

**CC(=O)SC(=O)C(C)(O)C#N**
CC(=O)C#N.CC(O)=S.[C-]#[O+]	35.9 ± 0.8
CC(=O)OC(C)(C#N)C(=O)S	39.4 ± 0.8
C[C@@]1(O)O[C@@](C)(C#N)C(=O)S1	41.2 ± 0.8
CC(=O)C#N.CC(=O)S.[C-]#[O+]	44.8 ± 0.8
C.CC(=O)SC(=O)C(=O)C#N	98.8 ± 0.8

---

**C=CCOCF**
C=CC.O=CF	44.0 ± 0.5
C=CCF.C=O	60.9 ± 0.4
FCOC1CC1	76.9 ± 2.0
C=C=C.OCF	82.2 ± 0.5
C1O[C@@H]2C[C@H]12.F	92.5 ± 0.4

---

**CCN(O)C(C)C(=N)Cl**
CCN(O)C(C)C#N.Cl	45.1 ± 0.6
C/C=C(/N)Cl.CCN=O	47.3 ± 0.7
C/C=C(\N)Cl.C/C=N\O	57.9 ± 0.7
CC/N=C(\C)C(=N)Cl.O	60.0 ± 0.7
C/C=N\C(C)C(=N)Cl.O	64.4 ± 0.7
CCN(C(=N)Cl)C(C)O	84.2 ± 0.7
CC[NH+]([O-])C(C)C(=N)Cl	102.3 ± 2.1

---

**C=CBOC.FC1(Cl)NO1**
C=CB(Cl)OC.NC(=O)F	13.4 ± 0.7

---

**CC(C)(CS)C(C#N)OCO**
C=O.CC(C)(CS)C(O)C#N	52.0 ± 0.8
CC(C)(C=C=N)CS.O=CO	61.6 ± 0.8
CC1(C)CSC(=N)C1OCO	63.1 ± 0.8
CC1(C)CSN[C]C1OCO	68.5 ± 0.8
C=C(C)CS.N=C=COCO	79.1 ± 0.8
CC(C)(CS)[C@@H]1[C]N[C@@H](O)O1	80.5 ± 0.8
C=S.CC(C)C(C#N)OCO	86.2 ± 0.8
C[C@@]1(CS)CN[C][C@H]1OCO	97.0 ± 0.8
CC1(C)[C@@H](S)C(=N)[C@@H]1OCO	102.5 ± 0.8

---

**C[C@@H]1CN(C(N)=S)[C@@H](C)S1**
C[C@@H]1CN(C(=N)S)[C@@H](C)S1	38.5 ± 0.7
C=CCN(C(N)=S)C(C)S	69.6 ± 0.7
C/C=C\N(C(N)=S)C(C)S	73.3 ± 2.1
C=C(C)SC(C)NC(N)=S	88.4 ± 0.7